Calculated reaction path (electronic energies, gas phase; ±0.4 kcal/mol)

C=CC(C)C(CO)CO → C[C@@H]1[C@@H](CO)CO[C@@H]1C

23
reactant, positions in Å
C 1.11 -2.34 -0.44
C 1.18 -1.10 -0.94
C 0.76 0.15 -0.19
C 1.70 0.37 0.99
C -0.72 0.10 0.23
C -1.67 0.24 -0.95
O -1.40 -0.62 -2.05
C -1.08 1.16 1.27
O -0.71 2.48 0.89
H 0.73 -2.53 0.55
H 1.46 -3.18 -1.01
H 1.58 -0.96 -1.94
H 0.87 1.00 -0.87
H 1.56 -0.40 1.75
H 1.54 1.34 1.45
H 2.74 0.32 0.66
H -0.90 -0.87 0.71
H -1.60 1.25 -1.36
H -2.70 0.09 -0.60
H -1.09 -1.46 -1.70
H -0.55 0.97 2.20
H -2.15 1.11 1.48
H -1.30 2.77 0.19

23
transition state, 49.3 kcal/mol above the reactant
C 0.66 -2.28 -0.70
C 0.88 -0.93 -1.07
C 0.73 0.22 -0.10
C 1.75 0.12 1.03
C -0.72 0.22 0.38
C -1.56 0.12 -0.90
O -0.91 -0.75 -1.80
C -1.08 1.42 1.24
O -0.72 2.67 0.66
H 0.51 -2.50 0.35
H 1.13 -3.05 -1.29
H 1.40 -0.73 -2.00
H 0.90 1.15 -0.65
H 1.56 -0.76 1.65
H 1.70 1.01 1.66
H 2.76 0.04 0.64
H -0.89 -0.68 0.98
H -1.64 1.10 -1.38
H -2.57 -0.24 -0.69
H -0.54 -1.86 -1.26
H -0.55 1.37 2.19
H -2.15 1.40 1.47
H -1.29 2.83 -0.09

23
product, -16.4 kcal/mol relative to the reactant
C 0.39 -2.29 -0.76
C 0.42 -0.84 -1.22
C 0.69 0.18 -0.12
C 1.76 -0.19 0.90
C -0.70 0.38 0.48
C -1.61 0.22 -0.75
O -0.86 -0.46 -1.75
C -0.90 1.69 1.23
O -0.52 2.84 0.49
H -0.29 -2.42 0.08
H 1.38 -2.62 -0.46
H 1.13 -0.74 -2.04
H 0.97 1.12 -0.60
H 1.47 -1.09 1.45
H 1.91 0.62 1.61
H 2.71 -0.38 0.41
H -0.90 -0.43 1.18
H -1.91 1.19 -1.16
H -2.52 -0.34 -0.52
H 0.04 -2.91 -1.58
H -0.27 1.69 2.12
H -1.93 1.77 1.57
H -1.11 2.93 -0.26

Bond lengths, start to saddle to product (Å; atoms in order): O7-H20 0.96, 1.28, 2.62; C1-H20 2.68, 1.39, 1.09; C2-O7 2.84, 1.93, 1.43


C#CC1=C(CC=O)COC1C → C[C@H]1OC[C@@]23C[C@@H]2OC=C=C13

21
reactant, positions in Å
C -0.39 -2.70 1.47
C -0.05 -1.72 0.84
C 0.34 -0.60 0.08
C 0.35 0.68 0.47
C -0.09 1.24 1.78
C -1.48 1.82 1.70
O -2.30 1.70 2.58
C 0.89 1.52 -0.65
O 1.01 0.65 -1.76
C 0.86 -0.71 -1.34
C -0.06 -1.44 -2.29
H -0.68 -3.55 2.03
H 0.58 2.06 2.07
H -0.07 0.48 2.56
H -1.72 2.38 0.78
H 1.86 1.95 -0.38
H 0.23 2.35 -0.92
H 1.84 -1.20 -1.33
H 0.34 -1.40 -3.30
H -0.16 -2.48 -1.99
H -1.05 -0.98 -2.28

21
transition state, 38.6 kcal/mol above the reactant
C -1.06 -1.51 1.71
C -0.12 -1.64 0.84
C 0.41 -0.62 0.06
C 0.62 0.66 0.53
C 0.23 1.12 1.89
C -1.17 0.95 1.47
O -1.87 -0.09 1.73
C 1.13 1.50 -0.59
O 0.94 0.72 -1.76
C 0.77 -0.66 -1.40
C -0.30 -1.28 -2.28
H -1.55 -2.09 2.47
H 0.52 2.15 2.09
H 0.52 0.44 2.69
H -1.63 1.70 0.83
H 2.20 1.73 -0.45
H 0.60 2.45 -0.71
H 1.71 -1.19 -1.53
H -0.00 -1.22 -3.32
H -0.43 -2.32 -2.00
H -1.24 -0.75 -2.14

21
product, +30.4 kcal/mol relative to the reactant
C -1.19 -1.28 1.69
C -0.22 -1.61 0.82
C 0.37 -0.67 0.08
C 0.42 0.71 0.55
C 0.36 1.12 1.98
C -0.94 1.00 1.26
O -1.81 -0.04 1.56
C 0.96 1.52 -0.60
O 0.65 0.74 -1.75
C 0.72 -0.65 -1.39
C -0.21 -1.44 -2.27
H -1.63 -1.88 2.48
H 0.71 2.11 2.23
H 0.56 0.35 2.71
H -1.49 1.87 0.94
H 2.05 1.65 -0.50
H 0.50 2.49 -0.72
H 1.75 -1.00 -1.50
H 0.09 -1.34 -3.31
H -0.17 -2.49 -1.99
H -1.23 -1.09 -2.15

Changing bonds at start, saddle and product (Å; atoms numbered as listed): C1-O7 4.92, 1.64, 1.39; C4-C6 2.48, 2.05, 1.57